Easiest reactions found, calculated (gas phase, electronic energies; relative to separate molecules; ±4 kJ/mol)

reaction, barrier, reaction energy (kJ/mol)
C=C=C(Br)CC.C=CCCOC >> CC/C(Br)=C/CC/C=C/COC  126  -157